Calculated reactions (gas phase, no zero-point energy; relative to separate molecules; machine-learned potential, ±3 kJ/mol)

reactant: C/C=C/C#CCl.CON1OP1C(=O)CCl
product: CON1OP1[C@@]1(CCl)O[C@@H](C)C=C=C1Cl
barrier: 108 kJ/mol

reactant: C/C=C/C#CCl.CON1OP1C(=O)CCl
product: C/C=C/C(=C\Cl)O/C(=C/Cl)P1ON1OC
barrier: 160 kJ/mol

---

reactant: CC[C@@](C)(P)[C@@](C)(O)Br
product: Br.CCC(C)(P)C(C)=O
barrier: 131 kJ/mol

reactant: CC[C@@](C)(P)[C@@](C)(O)Br
product: C=C(Br)C(C)(P)CC.O
barrier: 328 kJ/mol

reactant: CC[C@@](C)(P)[C@@](C)(O)Br
product: CC(=O)Br.CCC(C)P
barrier: 368 kJ/mol

reactant: CC[C@@](C)(P)[C@@](C)(O)Br
product: CC[C@](C)(O)[C@](C)(P)Br
barrier: 381 kJ/mol

---

reactant: CC(C)C12[BH2-][O+]1C2
product: BC(CO)=C(C)C
barrier: 186 kJ/mol